Calculated reaction energies (electronic energies, gas phase; reactants and products apart; machine-learned potential)

**CB1NS1.S=C1[C@H]2C[C@@]12Cl**

| product | reaction energy (kJ/mol) | kind |
|---|---|---|
| CB1S[NH+]1C1(Cl)CC=C1[S-] | -60 ± 3 |  |

---

**C=CCO/C=C/S**

| product | reaction energy (kJ/mol) | kind |
|---|---|---|
| C=CCC(S)C=O | -79 ± 2 | [3,3] sigmatropic shift |
| C=CC.O=C=CS | 16 ± 2 | loss of propene |
| C=CCOC1CS1 | -11 ± 2 |  |
| C=C=C.O=CCS | 69 ± 2 |  |
| C=CCOCC=S | 10 ± 2 | [1,3] hydrogen shift |
| C#CS.C=CCO | 133 ± 2 |  |
| CC1COC=C1S | -97 ± 2 |  |

---

**CC(C)=C1CC(S)N1**

| product | reaction energy (kJ/mol) | kind |
|---|---|---|
| CC(C)=C(N)CC=S | -31 ± 2 |  |
| CC(C)C1=[NH+]C([S-])C1 | 75 ± 2 | [1,5] hydrogen shift |
| CC(C)=C([NH-])CC=[SH+] | 171 ± 9 | ring opening |
| CC(C)=C1CC=N1.S | 82 ± 2 | loss of hydrogen sulfide |
| CC(C)=C(C)NC=S | -82 ± 2 |  |

---

**C=NC1=C=C(C)NCC1**

| product | reaction energy (kJ/mol) | kind |
|---|---|---|
| CC1=C2CN=C2CCN1 | -104 ± 3 | ring closure (ring of 4) |
| C=C.C=NC#CC(C)=N | 93 ± 3 | retro-[4+2] cycloaddition |
| C[N-]C1=C=C(C)[NH+]=CC1 | 106 ± 3 | [1,5] hydrogen shift |

---

**CN/C=C(\Br)N(O)P**

| product | reaction energy (kJ/mol) | kind |
|---|---|---|
| CN/C=C(\Br)N=P.O | -142 ± 2 | loss of water |
| CNC(P)/C(Br)=N/O | -37 ± 2 | [1,3] shift of a group |

---

**CS[C@](C)(OCN)[C@@H](O)[SiH3]**

| product | reaction energy (kJ/mol) | kind |
|---|---|---|
| C=N.CS[C@](C)(O)[C@@H](O)[SiH3] | 61 ± 3 |  |
| CS/C(C)=C(/O)[SiH3].NCO | 30 ± 3 |  |

---

**CNC(=S)N=O.N=C1C=NCO1**

| product | reaction energy (kJ/mol) | kind |
|---|---|---|
| CNC1=NOC2C(=N)OCN2S1 | -55 ± 9 | [4+2] cycloaddition |
| CNC1=NOC2(C=NCO2)NS1 | -53 ± 9 | [4+2] cycloaddition |
| CN[C@](S)(N=O)[C@H]1N=COC1=N | -25 ± 9 | addition |
| CN[C@H](N=O)S[C@@H]1N=COC1=N | -16 ± 9 | addition |
| CN/C(S)=N/OC1=NCOC1=N | -112 ± 9 | addition |

---

**C#CC/C=C/OCC=C**

| product | reaction energy (kJ/mol) | kind |
|---|---|---|
| C#CCC(C=O)CC=C | -75 ± 2 | [3,3] sigmatropic shift |
| C=CCOC1C=CC=C1 | -113 ± 2 |  |
| C#CCCC1C=CCO1 | -79 ± 2 |  |